Isomers, calculated energies in kcal/mol (gas phase, no zero-point energy; best shapes found; ±0.6 kcal/mol)

Cc1ccc(C)n1C  0.0
C=C[C@@H]1C[C@@]1(C)N=C  45.3
C=C=CC/C(C)=N/C  48.4

---

C=C/C(O)=C/C=C(\C)S  0.0
C=C/C(O)=C\C=C(\C)S  1.2
C=C(S)/C=C\C(O)=C\C  7.8
C=C[C@@]1(O)C[C@@H]2S[C@@]21C  9.5
C=C[C@@]1(O)C=C[C@]1(C)S  17.0